Calculated reactions, lowest barriers found (gas phase, no zero-point energy; reactants and products apart; closed-shell steps only)

C=C1CSCC1(C)C
→ C=C(C)C(C)(C)C=S: energy change 70 ± 2 kJ/mol, barrier 305 ± 9 kJ/mol
→ C[C@@]12CSC[C@]1(C)C2: energy change 13 ± 2 kJ/mol, barrier 363 ± 9 kJ/mol
→ C=C(C)C(=C)CSC: energy change 75 ± 2 kJ/mol, barrier 448 ± 2 kJ/mol

C=C=NSN=C.S=C(Br)C1=CC1
→ C=C1N=S=NCS/C(Br)=C2/CC12: energy change -187 ± 4 kJ/mol, barrier 20 ± 4 kJ/mol
→ C=C=NS1=NCC2CC21C(=S)Br: energy change -169 ± 4 kJ/mol, barrier 26 ± 4 kJ/mol

CC/C(C)=C(/Cl)CC(N)O
→ CC/C(C)=C(/Cl)CC=O.N: energy change 53 ± 3 kJ/mol, barrier 193 ± 3 kJ/mol
→ CC/C(C)=C(/Cl)CC=N.O: energy change 65 ± 3 kJ/mol, barrier 246 ± 3 kJ/mol
→ CC/C(C)=C(\C)Cl.NC=O: energy change 4 ± 3 kJ/mol, barrier 300 ± 3 kJ/mol

C/C=C(\O)NO.C[C@@H]1O[Si@H]1O
→ C[C@@H]1O[Si@H]1O[C@H](C)[C@@H](O)NO: energy change -63 ± 3 kJ/mol, barrier 244 ± 3 kJ/mol

C=C(Cl)CC=N.N=C1CC1N
→ N=CCC(Cl)CNC1=C(N)C1: energy change -42 ± 3 kJ/mol, barrier 206 ± 3 kJ/mol
→ N=CC[C@@H](Cl)CN[C@@H]1CC1=N: energy change -82 ± 3 kJ/mol, barrier 219 ± 3 kJ/mol

CC1=C(O)OCON1
→ C=O.CC(=N)C(=O)O: energy change -165 ± 2 kJ/mol, barrier 40 ± 2 kJ/mol